Computed reactions and their energies (gas phase, no zero-point energy; products apart; closed-shell steps only; from a machine-learned potential, ±3 kJ/mol)

reactant: CCSN1CCCC1=O
product: CC=S.OC1=NCCC1
reaction energy: 102 kJ/mol

reactant: CCSN1CCCC1=O
product: CC=S.O=C1CCCN1
reaction energy: 54 kJ/mol

reactant: CCSN1CCCC1=O
product: C[CH-][SH+]N1CCCC1=O
reaction energy: 194 kJ/mol

reactant: CCSN1CCCC1=O
product: CCSNCCC=C=O
reaction energy: 152 kJ/mol

reactant: CCSN1CCCC1=O
product: CCS/N=C/CCC=O
reaction energy: 111 kJ/mol

reactant: CCSN1CCCC1=O
product: O=C1CCCNSCC1
reaction energy: 49 kJ/mol


reactant: C=C1ON=C(CF)CC1O
product: CC1ON=C(CF)CC1=O
reaction energy: -53 kJ/mol

reactant: C=C1ON=C(CF)CC1O
product: C=C1ON/C(=C/F)CC1O
reaction energy: 57 kJ/mol

reactant: C=C1ON=C(CF)CC1O
product: C=C(CF)N1C/C(=C\O)O1
reaction energy: 165 kJ/mol

reactant: C=C1ON=C(CF)CC1O
product: C=C(CF)N=O.C=C=CO
reaction energy: 267 kJ/mol

reactant: C=C1ON=C(CF)CC1O
product: C=C(C=O)O/N=C(\C)CF
reaction energy: 20 kJ/mol


reactant: S=C1OC2OC=C1O2
product: O=COC(=C=S)C=O
reaction energy: -220 kJ/mol

reactant: S=C1OC2OC=C1O2
product: S=C1O[C@@H]2O[C][C@H]1O2
reaction energy: -45 kJ/mol

reactant: S=C1OC2OC=C1O2
product: O=C=S.[c-]1coc[o+]1
reaction energy: -97 kJ/mol

reactant: S=C1OC2OC=C1O2
product: O1C2=C3O[C@@H]1O[C@H]3S2
reaction energy: 84 kJ/mol